Computed reactant, transition state and product (gas phase, no zero-point energy; ±3 kJ/mol)

C[C@H]1O[C@H]1SC#CC(=O)O → CC(C=O)C(=C=S)C(=O)O

Reactant (Å):
C 2.03 -0.21 0.79
C 1.05 0.03 1.89
O 1.11 1.30 2.57
C -0.04 1.01 1.81
S -0.25 2.07 0.36
C -0.88 0.92 -0.68
C -1.33 0.09 -1.45
C -1.83 -0.94 -2.31
O -1.93 -2.10 -1.99
O -2.18 -0.47 -3.52
H 2.14 0.67 0.16
H 3.00 -0.46 1.21
H 1.69 -1.04 0.17
H 0.87 -0.80 2.56
H -0.95 0.87 2.37
H -2.51 -1.23 -4.02

Transition state (Å), 155 kJ/mol above it:
C 1.76 -0.10 0.21
C 0.49 -0.09 0.98
O 0.94 1.00 2.60
C 0.01 1.06 1.75
S -0.12 2.65 0.19
C -0.72 1.38 -0.64
C -0.99 0.21 -0.91
C -1.35 -1.09 -1.43
O -1.02 -2.13 -0.90
O -2.07 -1.02 -2.55
H 1.98 0.88 -0.19
H 2.57 -0.40 0.88
H 1.69 -0.84 -0.57
H 0.10 -1.05 1.31
H -1.04 1.19 2.02
H -2.24 -1.94 -2.81

Product (Å), at -178 kJ/mol:
C 1.78 -0.45 0.34
C 0.31 -0.33 0.70
O 0.98 1.00 2.59
C 0.09 0.51 1.94
S -0.67 3.04 -0.91
C -0.61 1.51 -0.67
C -0.53 0.21 -0.43
C -1.24 -0.74 -1.29
O -1.23 -1.94 -1.13
O -1.92 -0.14 -2.29
H 2.20 0.53 0.12
H 2.35 -0.88 1.16
H 1.90 -1.08 -0.54
H -0.10 -1.32 0.91
H -0.97 0.65 2.22
H -2.34 -0.85 -2.79

Changing bonds at start, saddle and product (Å; atoms numbered as listed): C2–O3 1.44, 2.01, 2.41; C4–S5 1.80, 2.23, 3.89; C2–C7 4.10, 2.42, 1.52